Computed reactions, easiest found (electronic energies, gas phase; reactants and products apart; closed-shell steps only; machine-learned potential)

reactant: O=C1CN=C1Br.S=C1N=C(Br)[C]N1
product: C/N=C(/Br)C(=O)N1[C]C(Br)=NC1=S
barrier: 63 ± 1 kcal/mol
reaction energy: -20 ± 1 kcal/mol

reactant: C[C@H](Br)[C@H](CCNN)NN
product: Br.C=CC(CCNN)NN
barrier: 54 ± 1 kcal/mol
reaction energy: 23 ± 1 kcal/mol

reactant: C[C@H](Br)[C@H](CCNN)NN
product: CC(Br)C(=N)CCNN.N
barrier: 69 ± 1 kcal/mol
reaction energy: -14 ± 1 kcal/mol

reactant: C[C@H](Br)[C@H](CCNN)NN
product: C[C@H](Br)[C@H](CC=N)NN.N
barrier: 75 ± 1 kcal/mol
reaction energy: -12 ± 1 kcal/mol

reactant: C/C=C(C)/C(CO)=C(/C)ON
product: C/C=C(C)/C(CO)=C(/C)[NH2+][O-]
barrier: 68 ± 2 kcal/mol
reaction energy: 15 ± 1 kcal/mol

reactant: C/C=C(C)/C(CO)=C(/C)ON
product: CC1=C(CO)[C@H](C)ON[C@@H]1C
barrier: 72 ± 2 kcal/mol
reaction energy: -18 ± 1 kcal/mol

reactant: C/C=C1\NC=CC1=O
product: C=Cc1[nH]ccc1O
barrier: 68 ± 1 kcal/mol
reaction energy: 2 ± 1 kcal/mol

reactant: C/C=C1\NC=CC1=O
product: C/C=C\N=C/C=C=O
barrier: 72 ± 2 kcal/mol
reaction energy: 26 ± 1 kcal/mol

reactant: C/C=C1\NC=CC1=O
product: C/C=C1\NC=C=C1O
barrier: 79 ± 1 kcal/mol
reaction energy: 54 ± 1 kcal/mol

reactant: C/C=C1\NC=CC1=O
product: C=CC1=[NH+]CC=C1[O-]
barrier: 87 ± 1 kcal/mol
reaction energy: 29 ± 1 kcal/mol

reactant: C/C=C1\NC=CC1=O
product: C/C=C1\N=CC=C1O
barrier: 118 ± 1 kcal/mol
reaction energy: 8 ± 1 kcal/mol